Calculated reaction energies (gas phase, no zero-point energy; reactants and products apart; closed-shell steps only; machine-learned potential)

**C=C(N)C(N)=O.O=CCOCl**
- C=C(N)C(=N)OC(O)COCl: energy change -16 ± 3 kJ/mol
- N=C(CC(O)COCl)C(N)=O: energy change -96 ± 3 kJ/mol
- CC(N)(O/C=C\OCl)C(N)=O: energy change -48 ± 3 kJ/mol


**CN/C(C)=C(/Cl)CN**
- C=C(Cl)/C(C)=N/C.N: energy change +49 ± 2 kJ/mol
- C/N=C(\C)C(Cl)CN: energy change -24 ± 2 kJ/mol
- CNC(C)=C=CN.Cl: energy change +122 ± 2 kJ/mol
- CN[C@H](C)[C@]1(Cl)CN1: energy change +57 ± 2 kJ/mol


**CC1(OCC=S)C=CC=NC1**
- CC1=CCC=NC1.O=CC=S: energy change +27 ± 3 kJ/mol
- CC1(OCC=S)C=NC=CC1: energy change +7 ± 3 kJ/mol
- C=N/C=C\C=C(/C)OCC=S: energy change +59 ± 3 kJ/mol
- C=C=S.CC1(O)C=CC=NC1: energy change +59 ± 3 kJ/mol
- CC1=C=CC=NC1.OCC=S: energy change +224 ± 3 kJ/mol


**C=COC#CCC(C)(Cl)CN**
- CC(Cl)(CN)CC1=[C-][O+]=CC1: energy change +69 ± 3 kJ/mol
- C=COC#CCC(=C)CN.Cl: energy change +105 ± 3 kJ/mol
- C[C@H]1OC1=C=C[C@@](C)(Cl)CN: energy change +13 ± 3 kJ/mol
- C=COC1=CCC(C)(Cl)CN1: energy change -179 ± 3 kJ/mol


**CC1=CCCC(=O)C1=O**
- CC1=CCC=C(O)C1=O: energy change -31 ± 2 kJ/mol
- C=C/C=C(/C)C(=O)C=O: energy change +109 ± 2 kJ/mol
- CC1=C(O)C(=O)CC=C1: energy change -23 ± 2 kJ/mol


**CCBCC(CC)=C(C)C**
- C=C(CC)C(C)(C)BCC: energy change +15 ± 3 kJ/mol
- BCC.C=C(C)C(=C)CC: energy change +132 ± 3 kJ/mol


**C[C@](P)(Br)C[C@H]1CO1**
- Br.CC(=P)CC1CO1: energy change +76 ± 2 kJ/mol
- Br.C=C(P)CC1CO1: energy change +91 ± 2 kJ/mol
- CC(P)(Br)CCC=O: energy change -91 ± 2 kJ/mol
- CC(P)(Br)/C=C/CO: energy change -37 ± 2 kJ/mol
- CC(=O)CC(C)(P)Br: energy change -113 ± 2 kJ/mol
- CC(=P)Br.CC1CO1: energy change +95 ± 2 kJ/mol


**CC1(C)NCCCN1**
- CC(C)=NCCCN: energy change +40 ± 2 kJ/mol
- C=C(C)NCCCN: energy change +53 ± 2 kJ/mol
- CC1(C)NC[CH-]C[NH2+]1: energy change +287 ± 2 kJ/mol
- C.CC1=[NH+][CH-]CCN1: energy change +201 ± 2 kJ/mol
- C.CC1=NCCCN1: energy change +17 ± 2 kJ/mol
- C=NC(C)(C)NCC: energy change +68 ± 2 kJ/mol